Calculated reaction energies (gas phase, no zero-point energy; reactants and products apart; closed-shell steps only; machine-learned potential)

Start: C[C@H](O)[C@](C)(N)N(C)CP
  CC(=N)C(C)O.CNCP   ΔE 11.4 ± 0.7 kcal/mol
  C.CN(CP)C(C)(N)C=O   ΔE 12.5 ± 0.7 kcal/mol
  CC(N)N(C)CP.CC=O   ΔE 15.8 ± 0.7 kcal/mol
Start: C/N=N/C(C)(CN=N)NC
  C=NNN(C)/N=C(\C)NC   ΔE 7.5 ± 0.7 kcal/mol
  C=C(/N=N/C)NC.C=NN   ΔE 14.0 ± 0.7 kcal/mol
  C=N/N=C(\C)CN=N.CN   ΔE 12.8 ± 0.7 kcal/mol
Start: CBC(C)(C)Cl
  CB(C)C(C)Cl   ΔE -9.3 ± 0.4 kcal/mol
  C=C(C)BC.Cl   ΔE 17.9 ± 0.4 kcal/mol
  CB(Cl)C(C)C   ΔE -33.4 ± 0.4 kcal/mol
Start: [BH3-]O/C(C)=C\C=[S+]\C
  BO/C(C)=C\CSC   ΔE -29.8 ± 0.6 kcal/mol
Start: C[C@H]1C=CC(C)(C)[C@H]1NO
  CC1C=CC(C)(C)C1=N.O   ΔE -30.4 ± 0.7 kcal/mol
  C/C=C\[C@@H]1[C@H](NO)C1(C)C   ΔE 22.7 ± 0.7 kcal/mol
  CC1(C)[C@@H]2C[C@@H](C2)[C@@H]1NO   ΔE 12.5 ± 0.7 kcal/mol
  CC(C)/C=C\C(C)/C=N/O   ΔE 5.1 ± 0.7 kcal/mol
Start: CC(=O)/C(C)=C\C(C)F
  C/C(O)=C(C)/C=C(\C)F   ΔE 7.2 ± 0.6 kcal/mol
  CC1=C(C)[C@H]([C@H](C)F)O1   ΔE 21.9 ± 0.6 kcal/mol
  C=C/C=C(/C)C(C)=O.F   ΔE 13.1 ± 0.6 kcal/mol
  C/C(O)=C(\C)[C@H]1C[C@@H]1F   ΔE 22.2 ± 0.6 kcal/mol
  C=C(O)/C(C)=C\C(C)F   ΔE 11.3 ± 0.6 kcal/mol
Start: BC1=C(C)[C@H](C)C[C@H]1S
  BC1=CCC(C)=C1C.S   ΔE 17.3 ± 0.6 kcal/mol
  B[C@H]1[C@H]2C[C@@H](C)[C@]1(C)S2   ΔE 14.6 ± 0.7 kcal/mol
  BC1=CCC(C)C1=C.S   ΔE 21.2 ± 0.6 kcal/mol
  C[C@@H]1C[C@@H](S)[C@H]2B[C@]12C   ΔE 55.6 ± 0.6 kcal/mol
  BC1=C(S)CC=C1C.C   ΔE 14.2 ± 0.6 kcal/mol
  B/C(C=S)=C(\C)C(C)C   ΔE 19.9 ± 0.6 kcal/mol
  C/C(=C1\[BH2-][S+]=C1)C(C)C   ΔE 13.8 ± 0.6 kcal/mol
Start: CCC1(NC)C=C(F)CCC1
  CC[C@]12CCC[C@H](F)[C@H]1N2C   ΔE 9.1 ± 0.8 kcal/mol
  C=C(F)CCC/C(CC)=N\C   ΔE 13.3 ± 0.8 kcal/mol
  CCC1(NC)C=C=CCC1.F   ΔE 55.7 ± 0.8 kcal/mol
  C/N=C1/C=C(F)CCC1.CC   ΔE 10.8 ± 0.8 kcal/mol
  CCC/C(F)=C\C(CC)=N\C   ΔE 11.2 ± 0.8 kcal/mol
Start: C=CC(C)ON.CC=C=C(F)S
  C/C=C(\C(F)=S)[C@H](C)[C@@H](C)ON   ΔE -50.8 ± 0.8 kcal/mol
  C=C[C@H](C)O[NH2+][C@@H](C)/[C-]=C(\F)S   ΔE 27.9 ± 0.8 kcal/mol
  CC#C[C@](F)(S)[C@H](C)[C@@H](C)ON   ΔE -26.9 ± 0.8 kcal/mol
Start: CCC(C)(C#CSN=O)CO
  C=O.CCC(C)=C=CSN=O   ΔE 18.0 ± 0.8 kcal/mol
  CCC1(C)CO/C1=C/SN=O   ΔE -11.2 ± 0.8 kcal/mol
  CCC1(C)COC=C1SN=O   ΔE -26.7 ± 0.8 kcal/mol
  C#CSN=O.C/C=C(\C)CO   ΔE 28.6 ± 0.8 kcal/mol
  C=O.CCC(C)C#CSN=O   ΔE 20.6 ± 0.8 kcal/mol
  C#CSN=O.C=C(CC)CO   ΔE 30.2 ± 0.8 kcal/mol
Start: O=C(Br)[C@H]1OCC[C@H]2O[C@]21S
  O=C(Br)[C@H]1OCC[C@@H](O)C1=S   ΔE -11.5 ± 0.8 kcal/mol
  O=C(Br)[C@H]1OCC[C@H](S)C1=O   ΔE -18.0 ± 0.8 kcal/mol
  O/C(Br)=C/OCCC1OC1=S   ΔE 35.9 ± 0.8 kcal/mol
  Br.O=C=C1OCC[C@H]2O[C@@]12S   ΔE 36.5 ± 0.8 kcal/mol
  O[C@]1(Br)S[C@@]23O[C@@H]2CCO[C@@H]31   ΔE 22.5 ± 0.8 kcal/mol
  O=C(Br)[C@H]1OCC=C[C@]1(O)S   ΔE -7.1 ± 0.8 kcal/mol
  O=C(Br)C1OCCCOC1=S   ΔE -4.7 ± 0.8 kcal/mol
  O=CC[C@H]1O[C@@]1(S)/C=C(\O)Br   ΔE 14.5 ± 0.8 kcal/mol
  O/C(Br)=C1/OCC[C@H]2O[C@@]12S   ΔE 17.8 ± 0.8 kcal/mol
  O=C(Br)COCCC1OC1=S   ΔE 14.1 ± 0.8 kcal/mol
Start: C=C=C=C(O)P.NOC/C=N/O
  C=C=CC(=O)P.NOC/C=N/O   ΔE -19.4 ± 0.8 kcal/mol
  C=C=C(C(O)=P)N(O)CCON   ΔE -20.5 ± 0.8 kcal/mol
  C=C/C(O/N=C/CON)=C(/O)P   ΔE -39.6 ± 0.8 kcal/mol